Lowest calculated barriers found (electronic energies, gas phase; reactants and products apart; closed-shell steps only; machine-learned potential)

Start: NC(=O)COCOCO
* N=C(O)COCOCO, ΔE = +0.53 ± 0.03 eV, barrier 2.05 ± 0.03 eV
* C=C(N)O.O=COCO, ΔE = +0.43 ± 0.03 eV, barrier 2.97 ± 0.03 eV
* N/C(O)=C\OCOCO, ΔE = +1.11 ± 0.03 eV, barrier 3.23 ± 0.03 eV
* NC(=O)C1COCO1.O, ΔE = -0.11 ± 0.03 eV, barrier 3.59 ± 0.03 eV
* N.O=C=COCOCO, ΔE = +2.20 ± 0.03 eV, barrier 3.89 ± 0.03 eV
* COCOCO.N=C=O, ΔE = +0.69 ± 0.03 eV, barrier 3.96 ± 0.03 eV

* * *

Start: COCOCCCl.O=[O+][O-]
* OOOCOCOCCCl, ΔE = -2.05 ± 0.03 eV, barrier 1.05 ± 0.09 eV

* * *

Start: O=C(Br)CBr
* Br.O=C=CBr, ΔE = +1.42 ± 0.02 eV, barrier 2.06 ± 0.02 eV
* BrBr.C=C=O, ΔE = +1.40 ± 0.02 eV, barrier 3.03 ± 0.09 eV
* O/C(Br)=C/Br, ΔE = +0.86 ± 0.02 eV, barrier 3.24 ± 0.02 eV
* BrC1(Br)CO1, ΔE = +1.51 ± 0.02 eV, barrier 3.25 ± 0.02 eV

* * *

Start: COCOCC(C)(C)C
* C=O.COCC(C)(C)C, ΔE = +0.63 ± 0.02 eV, barrier 3.30 ± 0.02 eV
* CC(C)(C)C.COC=O, ΔE = -0.61 ± 0.02 eV, barrier 3.71 ± 0.02 eV
* C.C=O.CC(C)(C)C=O, ΔE = +0.57 ± 0.02 eV, barrier 3.85 ± 0.02 eV
* C.CC(C)(C)COC=O, ΔE = -0.81 ± 0.02 eV, barrier 4.27 ± 0.02 eV

* * *

Start: CC(C)/C(S)=N/C(N)=O
* CC(C)C(=S)/N=C(/N)O, ΔE = 0.00 ± 0.03 eV, barrier 0.14 ± 0.03 eV
* CC(C)C(=S)/N=C(\[NH3+])[O-], ΔE = +0.92 ± 0.03 eV, barrier 0.98 ± 0.03 eV
* CC(C)/C(S)=[NH+]/C(=N)[O-], ΔE = +1.20 ± 0.03 eV, barrier 2.09 ± 0.03 eV
* CC(C)/C(S)=N/C(=N)O, ΔE = +0.73 ± 0.03 eV, barrier 2.17 ± 0.03 eV
* CC(C)=C(S)NC(N)=O, ΔE = +0.22 ± 0.03 eV, barrier 2.94 ± 0.03 eV

* * *

Start: C=CC(C=O)C(=O)O
* C=C/C=C/O.O=C=O, ΔE = -0.18 ± 0.01 eV, barrier 1.15 ± 0.01 eV
* C=C/C=C\O.O=C=O, ΔE = -0.17 ± 0.01 eV, barrier 1.30 ± 0.01 eV
* C/C=C/C=O.O=C=O, ΔE = -0.59 ± 0.01 eV, barrier 1.76 ± 0.01 eV